Calculated barriers for different R in [R]C(C=C)OC(C)=O (gas phase, no zero-point energy; closed-shell steps only; lowest routes found; from a machine-learned potential)

R = methyl: C=CC(C)OC(C)=O → C=C1OCCC(C)O1

| R | barrier (kJ/mol) | reaction energy (kJ/mol) |
|---|---|---|
| methoxy | 305 ± 2 | 66 ± 2 |
| fluoro | 307 ± 2 | 64 ± 2 |
| methylsulfonyl | 312 ± 3 | 72 ± 3 |
| bromo | 312 ± 2 | 66 ± 2 |
| difluoromethyl | 317 ± 3 | 72 ± 3 |
| propynyl | 318 ± 2 | 70 ± 2 |
| trifluoromethyl | 319 ± 3 | 73 ± 3 |
| fluoromethyl | 319 ± 3 | 72 ± 3 |
| aminomethyl | 319 ± 3 | 70 ± 3 |
| amino | 320 ± 2 | 73 ± 2 |
| isopropyl | 320 ± 2 | 71 ± 2 |
| ethyl | 320 ± 2 | 73 ± 2 |
| methyl | 321 ± 1 | 71 ± 1 |
| isopropenyl | 322 ± 2 | 72 ± 2 |
| allyl | 322 ± 2 | 72 ± 2 |
| dimethylphosphino | 322 ± 3 | 72 ± 3 |
| 2-hydroxyethyl | 322 ± 2 | 74 ± 2 |
| H | 324 ± 1 | 77 ± 1 |
| oxiranyl | 324 ± 2 | 73 ± 2 |
| propargyl | 325 ± 2 | 69 ± 2 |
| silyl | 326 ± 2 | 78 ± 2 |
| 2-thienyl | 327 ± 4 | 75 ± 4 |
| benzyl | 327 ± 2 | 72 ± 2 |
| methylthio | 328 ± 3 | 72 ± 3 |